Calculated barriers (gas phase, no zero-point energy; machine-learned potential, ±1.8 kJ/mol)

CC1(N)C=C1N

| product | barrier (kJ/mol) |
|---|---|
| C/C(N)=C\[C]N | 70 |
| C/C(N)=C/[C]N | 94 |
| CC1=CC1=N.N | 188 |
| CC1=C(N)C1N | 269 |
| C=C1C=C1N.N | 311 |